Computed activation energies (gas phase, no zero-point energy; relative to separate molecules; closed-shell steps only; from a machine-learned potential)

Start: C=C1OC1=C.C=CC1=CC1Cl
- C=C1O[C@@]12CCC=C1[C@@H](Cl)[C@H]12: barrier 25 ± 1 kcal/mol

---

Start: C=C1NCN(O)C(C)=C1C
- CC1=NCNC(CO)=C1C: barrier 43 ± 2 kcal/mol
- C=NC(=C)C(C)/C(C)=N/O: barrier 67 ± 1 kcal/mol
- C=[NH+]C(=C)/C(C)=C(/C)N[O-]: barrier 102 ± 1 kcal/mol

---

Start: Oc1n[nH]nc1F.S=C1CCCP1
- Oc1nn(C2(S)CCCP2)nc1F: barrier 38 ± 1 kcal/mol
- OC1=NN=N[C@@]1(F)S[C@H]1CCCP1: barrier 39 ± 1 kcal/mol
- OC1=NNN(SC2=CCCP2)C1F: barrier 49 ± 1 kcal/mol
- Fc1n[nH]nc1OPCCCC=S: barrier 66 ± 1 kcal/mol

---

Start: O=C1OCON(S)C1=O
- C=O.O=C(O)C(=O)N=S: barrier 46 ± 1 kcal/mol
- O=C(N=S)C(=O)OCO: barrier 53 ± 1 kcal/mol
- O=C=C(O)OCON=S: barrier 64 ± 1 kcal/mol
- O=CON(S)C(=O)C=O: barrier 69 ± 1 kcal/mol

---

Start: CCC(N)OC(=O)O
- CCC=N.O=C(O)O: barrier 20 ± 1 kcal/mol
- C/C=C\N.O=C(O)O: barrier 32 ± 1 kcal/mol
- C/C=C/N.O=C(O)O: barrier 33 ± 1 kcal/mol
- NC1CCC(O)(O)O1: barrier 90 ± 1 kcal/mol

---

Start: C=C(Cl)C(/C=C/O)C(C)=O
- C=C(Cl)C(/C=C/O)=C(/C)O: barrier 64 ± 1 kcal/mol
- C=C(Cl)C(CC=O)C(C)=O: barrier 64 ± 1 kcal/mol
- CC(=O)[C@@H]1[C@H](C=O)[C@]1(C)Cl: barrier 65 ± 1 kcal/mol
- C/C(Cl)=C\C=C\O.C=C=O: barrier 65 ± 1 kcal/mol
- C=C=C(/C=C/O)C(C)=O.Cl: barrier 67 ± 1 kcal/mol
- CC(=O)C(/C=C/O)=C(\C)Cl: barrier 69 ± 1 kcal/mol